Computed reactant, transition state and product (gas phase, electronic energies; ±3 kJ/mol)

CN(C)C(C)(C)C(O)F → CN(C)C(C)(C)C=O.F (loss of hydrogen fluoride)

Reactant (Å):
C -0.6 1.8 -0.6
N -0.2 0.9 0.5
C -1.2 0.8 1.5
C 0.5 -0.3 0.0
C 1.8 0.1 -0.6
C 0.8 -1.2 1.2
C -0.4 -1.0 -1.0
O -1.5 -1.4 -0.5
F 0.3 -2.2 -1.5
H 0.1 2.0 -1.4
H -0.9 2.8 -0.2
H -1.6 1.5 -1.1
H -0.8 0.3 2.3
H -2.1 0.3 1.1
H -1.5 1.8 1.8
H 2.4 -0.8 -0.9
H 1.7 0.7 -1.6
H 2.4 0.7 0.1
H 1.4 -2.0 0.9
H 1.3 -0.7 2.0
H -0.1 -1.6 1.6
H -0.5 -0.4 -1.9
H -2.1 -1.8 -1.2

Transition state (Å), 180 kJ/mol above it:
C -0.5 2.0 -0.5
N -0.2 1.0 0.5
C -1.3 0.9 1.5
C 0.4 -0.3 0.0
C 1.8 0.0 -0.7
C 0.7 -1.2 1.2
C -0.6 -0.8 -0.9
O -1.6 -1.5 -0.6
F 0.1 -2.5 -1.5
H 0.2 2.1 -1.3
H -0.7 2.9 -0.1
H -1.5 1.7 -1.0
H -0.9 0.3 2.3
H -2.1 0.4 1.0
H -1.5 1.9 1.8
H 2.2 -0.9 -1.0
H 1.6 0.6 -1.6
H 2.4 0.6 -0.0
H 1.3 -2.1 0.8
H 1.3 -0.7 1.9
H -0.2 -1.6 1.6
H -0.6 -0.4 -1.9
H -1.1 -2.4 -1.0

Product (Å), at 6 kJ/mol:
C -0.4 2.0 -0.4
N -0.2 1.0 0.6
C -1.4 0.7 1.3
C 0.6 -0.2 0.2
C 1.8 0.3 -0.8
C 1.1 -0.9 1.4
C -0.3 -1.1 -0.7
O -0.5 -2.2 -0.4
F -2.3 -3.0 -2.2
H 0.5 2.4 -0.9
H -0.9 2.9 0.0
H -1.1 1.7 -1.2
H -1.2 -0.0 2.1
H -2.2 0.3 0.6
H -1.8 1.6 1.7
H 2.4 -0.6 -0.9
H 1.4 0.6 -1.7
H 2.3 1.0 -0.3
H 1.7 -1.7 1.0
H 1.8 -0.2 1.9
H 0.4 -1.3 2.0
H -0.8 -0.6 -1.5
H -1.6 -2.9 -1.5

Bond lengths, start to saddle to product (Å; atoms in order): C7–F9 1.39, 1.85, 3.17; O8–H23 0.96, 1.17, 1.69; F9–H23 2.48, 1.23, 0.94